Computed reactions, easiest found (gas phase, electronic energies; relative to separate molecules; ±2 kJ/mol)

reaction, barrier, reaction energy (kJ/mol)
C#N.CCCN=C=O >> CC/C=N\C(=O)C=N  185  +20
C#N.CCCN=C=O >> CC/C=N/C(=O)C=N  186  +13
C#N.CCCN=C=O >> CCC(C=N)N=C=O  388  -43
C#N.NCCN=C=O >> N=CC(=O)/N=C/CN  192  +24
C#N.NCCN=C=O >> C=NC(=O)/N=C/CN  197  +27
C#N.O=C=NCC(F)(F)F >> N=CC(=O)/N=C\C(F)(F)F  197  +52
C#N.O=C=NCC(F)(F)F >> C=NC(=O)/N=C\C(F)(F)F  203  +57
C#N.O=C=NCC(F)(F)F >> N#CO/C=N\CC(F)(F)F  377  +76